Loss of acetylene, calculated barrier and reaction energy (gas phase, electronic energies; products apart, ions in contact; closed-shell steps only; machine-learned potential, ±0.6 kcal/mol)

barrier, reaction energy in kcal/mol
C=CSC(N)=C=C=O → C#C.NC(=S)C=C=O: 51.3, 18.2
C#CCC(=O)CC(=O)[O-] → C#C.O=C1C=C([O-])OC1: 62.5, 12.6
C=CC1(C)CCC1=S → C#C.CC1=C(S)CC1: 66.1, 43.5
C=CC(F)C=C=C=CC → C#C.CC=C=C/C=C\F: 73.9, 29.3
C=CC1CSC(S)=C1C → C#C.CC1=CCSC1S: 76.6, 42.1
C=CNC(=O)C(=O)SC → C#C.CSC(=O)C(=N)O: 76.7, 50.9
C#C[C@@H](O)[C@@H](O)CCO → C#C.O=CC(O)CCO: 85.2, 14.3